Calculated reactions, lowest barriers found (electronic energies, gas phase; products apart; closed-shell steps only; from a machine-learned potential, ±0.4 kcal/mol)

product, reaction energy, barrier (kcal/mol)

Reactions of C/C(O)=C(\C)OCC(C)O
C=CCO/C(C)=C(/C)O.O	17.3	75.0
C/C=C/O/C(C)=C(/C)O.O	13.5	75.3
C.C/C(O)=C(\C)OCC=O	18.0	98.5